Computed activation energies (electronic energies, gas phase; relative to separate molecules; machine-learned potential)

C=C1[S:1][N:2]1[CH2:3]CC>>C=C([SH:1])/[N:2]=[CH:3]/CC
broken S1–N2, C3–H4; formed S1–H4
Ea = 42 ± 2 kcal/mol

C=[C:1]1S[N:2]1CCC>>C=[C-:1]/[S+]=[N:2]/CCC
broken C1–N2
Ea = 48 ± 1 kcal/mol

C[CH2:4][CH2:3][N:2]1SC1=[CH2:1]>>C[CH:4]=[CH2:3].S1C([CH3:1])=[N:2]1
broken N2–C3, C4–H5; formed C1–H5
Ea = 50 ± 1 kcal/mol

CC[CH2:4]C(Br)=[CH2:3].O=CS[N:1]=[C:2]=S>>CC/[CH:4]=C(/Br)[CH2:3][C:2](=S)[NH:1]SC=O
broken C4–H5; formed N1–H5, C2–C3
Ea = 32 ± 1 kcal/mol

CC[CH2:4]C(Br)=[CH2:3].S=C=NS[CH:2]=[O:1]>>CC/[CH:4]=C(/Br)[CH2:3][O:1][CH2:2]SN=C=S
broken C4–H5; formed O1–C3, C2–H5
Ea = 46 ± 1 kcal/mol